Loss of methane, calculated (gas phase, electronic energies; closed-shell steps only; from a machine-learned potential)

(barrier; kcal/mol)
- BC(=C)[C@H](C1CC1)[C@H](C)O → BC(=C)C(C=O)C1CC1.C: 90.7 ± 0.7
- CCC(C)(N)C1(C)CC1 → C.CCC(=N)C1(C)CC1: 81.8 ± 2.1
- CC(CC(C)(C)C)PO → C.CC(C)(C)/C=C/PO: 90.0 ± 2.1
- CC[Si](C)(C)Cl → C.C=[Si](Cl)CC: 94.5 ± 0.4
- CC(=N)C(=O)[SiH2]O → C.N#CC(=O)[SiH2]O: 100.7 ± 0.5
- CC1(P)C/C1=C(/N)F → C.N=C(F)C1=C(P)C1: 83.0 ± 0.6
- C=CC(C)(F)C(C)=N → C.C=CC(C)(F)C#N: 101.4 ± 0.6
- CC(=O)[C@H](O)C[C@H](C)N → C.CC(N)CC(O)=C=O: 85.4 ± 0.6
- C/C(S)=C/C#N → C.N#CC=C=S: 105.2 ± 0.4
- C/N=C(\C)C(C)C(C)=O → C.C/N=C(\C)C(C)=C=O: 88.1 ± 0.6